[R]NC(=S)NCF ([1,3] hydrogen shift): calculated barriers against R (electronic energies, gas phase; lowest routes found; machine-learned potential, ±0.03 eV)

R = formyl: O=CNC(=S)NCF → O=C/N=C(/S)NCF

R,barrier relative to R = H / eV,reaction energy / eV
H,0.00,0.59
acetyl,-0.17,0.68
4-chlorophenyl,-0.23,0.49
trimethylsilyl,-0.03,0.74
formyl,-0.17,0.68
(R = H: 1.74 eV)